Isomers by computed energy, kcal/mol (gas phase, electronic energies; best shapes found)

isomer,energy
ClC1CCC=N1,0.0
ClC1C=NCC1,1.7 ± 0.4
ClC1C=CCN1,5.2 ± 0.4
C=CC(Cl)N=C,23.2 ± 0.4
Cl[C@@H]1[C@@H]2CCN12,41.7 ± 0.4

isomer,energy
CCC(N)C=O,0.0
NCCCC=O,1.5 ± 0.4
CCC(O)C=N,2.4 ± 0.4
N=CCCCO,5.8 ± 0.4
N[C@@H]1CC[C@H]1O,12.2 ± 0.4

isomer,energy
C=NC1=CC=CC1,0.0
C=C1C2C=CCN12,27.7 ± 0.5
C1=NC2=CCC1C2,59.8 ± 0.5
C1=CC2CN=C1C2,62.2 ± 0.5
C1=CC2CNC=1C2,81.4 ± 0.5
C1=CC2C=C1NC2,81.7 ± 2.1

isomer,energy
COC(=N)C(C)CS,0.0
COC(N)/C(C)=C/S,13.8 ± 0.6
CO[C@@H](N)[C@@H](C)C=S,14.8 ± 0.6

isomer,energy
O=C(CO)C1(O)SS1,0.0
O=C(CO)C(=S)SO,4.0 ± 0.6
O/C=C(/O)C1(O)SS1,12.6 ± 0.6
O=C1COSC1(O)S,12.8 ± 0.6
OC1(C2(O)SS2)CO1,22.1 ± 0.6

isomer,energy
N/N=C(\O)C1CN=CN1,0.0
N/N=C1\OC=NCC1N,7.6 ± 0.6
N/N=C1\O[C@@H]2NC[C@H]1N2,10.8 ± 0.6
N=CC1(NN)CN=CO1,18.2 ± 0.6
N/N=C/C(N)/C=N\C=O,20.6 ± 0.6
NN=C=C(N)CNC=O,24.0 ± 0.6
N=CC/N=C\O/C=N\N,31.2 ± 0.6
N=N[C]C(N)CNC=O,32.0 ± 0.7

isomer,energy
C=CC(=S)/C(Br)=C(/C)O,0.0
C=C/C(S)=C(\Br)C(C)=O,0.7 ± 0.6
C=C(O)[C@@]1(Br)C(=S)[C@H]1C,29.3 ± 0.6

isomer,energy
C=CCP(C)O,0.0
CP(C)CC=O,6.5 ± 0.4
CP1CC(O)C1,16.2 ± 0.4
CP1CC1CO,20.5 ± 0.4

isomer,energy
CNC1(Cl)CCCC1,0.0
CCCC/C(Cl)=N/C,8.8 ± 0.6
C/N=C/CCC(C)Cl,13.6 ± 0.6
C/N=C/CCCCCl,16.4 ± 0.6
CCC/C=C(/Cl)NC,20.5 ± 0.6

isomer,energy
CC1=C(N)C(=O)NCO1,0.0
CC1=C(N)C(O)=NCO1,10.9 ± 0.6
C=C=C(N)C(=O)NCO,25.6 ± 0.6
CC1OC=[NH+]C([O-])=C1N,35.3 ± 0.6
CC(=C=N)OCN[C]O,75.2 ± 0.6